[1,3] hydrogen shift: 25 computed examples (gas phase, no zero-point energy; closed-shell steps only)

barrier in kcal/mol
CN(C)C(N)([SiH3])S>>C[NH+](C)C(N)([SiH3])[S-]  26.5 ± 0.5
C=C1CC=C1C(O)=S>>C=C1CC=C1C(=O)S  30.3 ± 0.6
CNCC(N)=S>>CNCC(=N)S  40.4 ± 0.4
C=CCC(NC)C(N)=S>>C=CCC(NC)C(=N)S  41.0 ± 0.6
C=CC(N)=O>>C=CC(=N)O  45.2 ± 0.3
C=C=C(S)CNN>>C=CC(=S)CNN  48.6 ± 0.6
CC(=O)C/C=C/S(C)=O>>[CH2-][S+](O)/C=C/CC(C)=O  50.8 ± 0.6
C=CS(C)=O>>C=[C-][S+](C)O  51.0 ± 0.3
CCCC(C)(Br)N(C)O[SiH3]>>CCCC(C)(Br)[NH+](C)O[SiH2-]  51.8 ± 0.7
CS(=O)(=O)C(CN)CCCO>>C=S(=O)(O)C(CN)CCCO  62.9 ± 0.8
CS(=O)(=O)CC(Cl)CN>>CS(=O)(=O)C[C-](Cl)C[NH3+]  63.2 ± 0.6
NC1(O)CCC(=S)C1>>NC1(O)C=C(S)CC1  63.4 ± 0.6
C=C1OC1/N=N/C>>C=C1O/C1=N/NC  63.9 ± 0.6
C/C=C\CC(C)=O>>C/C=C\C=C(\C)O  67.5 ± 0.3
CC(CN)CN>>C[C-](CN)C[NH3+]  68.8 ± 0.5
CNOC(C)=N>>C=C(N)ONC  69.6 ± 0.4
NCC(CC(F)F)[N+](=O)[O-]>>NC/C(CC(F)F)=[N+](/[O-])O  70.0 ± 0.7
CC(=O)OC(CN)CC=O>>CC(=O)OC(/C=C/O)CN  71.3 ± 0.7
C/C(=C\Br)N[SiH2]CCN>>C/C(=[C-]\Br)[NH2+][SiH2]CCN  72.1 ± 0.6
NCC(N)CCCl>>N[C-](C[NH3+])CCCl  73.2 ± 0.5
CC(C)C1CC(=N)NO1>>CC(C)C1C=C(N)NO1  73.9 ± 0.6
CCC(CN)CC(N)=O>>CCC(/C=C(/N)O)CN  74.2 ± 0.6
C/C(=C/O)[C@@H](N)[C@](C)(Cl)Br>>C[C@H](C=O)[C@@H](N)[C@](C)(Cl)Br  74.3 ± 0.7
NC1=CC(N)C(=O)C1>>NC1=CC(N)C(O)=C1  76.8 ± 0.6
C=CC(=O)N=[N+]=[N-]>>C=C=C(O)N=[N+]=[N-]  76.9 ± 0.5